Isomers, calculated energies in kcal/mol (gas phase, no zero-point energy; best shapes found; from a machine-learned potential, ±0.6 kcal/mol)

| isomer | energy |
|---|---|
| CC(C)(ON)C(O)C=N | 0 |
| CC(C)(O)C(C=N)ON | 2 |
| CC(C)(ON)[C@@H]1O[C@H]1N | 14 |

| isomer | energy |
|---|---|
| C=N/N=C(\C)CN | 0 |
| C=NNC(=C)CN | 7 |
| C=C(CN)/N=N/C | 8 |
| CN1CC(CN)=N1 | 16 |

| isomer | energy |
|---|---|
| O=C1PC(F)C(=O)S1 | 0 |
| O=C1OC(=S)PC1F | 9 |
| O=C1SC(O)=PC1F | 9 |
| O=C(F)SC(=O)C=P | 10 |
| O=C=PC(F)C(=O)S | 11 |
| O=C=PC(F)C(O)=S | 13 |
| O=CSC(=O)/P=C/F | 23 |
| O=C=C(F)PC(=O)S | 31 |

| isomer | energy |
|---|---|
| CC(=O)N(C#N)SC(=O)Cl | 0 |
| N#CN1SC(O)(Cl)CC1=O | 8 |
| N#C/N=C(/O)COC(=S)Cl | 13 |
| N#C/N=C(\O)COC(=S)Cl | 13 |
| C=C(O)N(C#N)SC(=O)Cl | 22 |

| isomer | energy |
|---|---|
| O=C1CO[C@@H]2CC(=O)[C@H]12 | 0 |
| C=COCC(=O)C=C=O | 9 |
| C=CO/C=C(/O)C=C=O | 26 |

| isomer | energy |
|---|---|
| C=CC1C=NC(F)(F)C1 | 0 |
| C=C/C=C/C=N\C(F)F | 17 |
| C=C(/C=C\C)N=C(F)F | 19 |
| C=CC(=C)/C=N\C(F)F | 22 |
| C=C[C@@H]1C[C@H]1N=C(F)F | 28 |

| isomer | energy |
|---|---|
| CC1=CC(=O)C(S)O1 | 0 |
| Cc1cc(O)c(S)o1 | 3 |
| CC(=O)CC(=O)C=S | 9 |
| CC1=[O+]C([S-])C(O)=C1 | 21 |
| CC1=C=C(O)C(S)O1 | 54 |

| isomer | energy |
|---|---|
| CCOC(NO)C(C)=O | 0 |
| CCO[C@@H]1NO[C@]1(C)O | 10 |
| C=C(O)C(NO)OCC | 10 |

| isomer | energy |
|---|---|
| CC(=O)[C@H]1C[C@@]1(C)O | 0 |
| CC(=O)[C@]1(C)O[C@@H]1C | 7 |
| C[C@@]1(O)C=C[C@@]1(C)O | 19 |
| C=C1[C@H](O)C[C@@]1(C)O | 20 |
| C[C@@]1(O)C[C@H]2O[C@]21C | 26 |

| isomer | energy |
|---|---|
| COC(=O)/C=C/CNC=O | 0 |
| COC(=O)[C@@H]1OC=N[C@H]1C | 3 |
| COC(=O)[C@@H]1OC=N[C@@H]1C | 3 |
| C=CC(OC=N)C(=O)OC | 19 |
| C=C[C@@H]1OC=N[C@@]1(O)OC | 24 |